Easiest computed reactions found for COC(=O)/C=C\Br, by partner (gas phase, electronic energies; relative to separate molecules; closed-shell steps only; ±0.8 kcal/mol)

pyrrole: COC(=O)[C@H]1[C@@H](Br)[C@H]2C=C[C@@H]1N2, barrier 24 kcal/mol, ΔE -6 kcal/mol
cyclopentadiene: COC(=O)C(CBr)C1C=CC=C1, barrier 30 kcal/mol, ΔE -28 kcal/mol
pyridine: COC(=O)[C@H]1[C@@H]2C=C[C@@H](N=C2)[C@H]1Br, barrier 31 kcal/mol, ΔE -7 kcal/mol
trimethylphosphine: CO/C(O)=C/C(Br)CP(C)C, barrier 63 kcal/mol, ΔE -3 kcal/mol